Easiest reactions found, calculated (gas phase, electronic energies; relative to the pair in contact; products in contact; ±2 kJ/mol)

Reactant: C=C/C=C\Cl.O=N[O-]
Product: C#CC=C.O=NO.[Cl-]
Barrier: 128 kJ/mol
Reaction energy: 20 kJ/mol

Reactant: C=C/C=C\Cl.O=N[O-]
Product: C=C/C=C\ON=O.[Cl-]
Barrier: 129 kJ/mol
Reaction energy: -27 kJ/mol

Reactant: C=C/C=C\Cl.O=N[O-]
Product: C=C/C=C/ON=O.[Cl-]
Barrier: 146 kJ/mol
Reaction energy: -35 kJ/mol